Addition: 15 computed examples (electronic energies, gas phase; relative to separate molecules; closed-shell steps only; ±4 kJ/mol)

(reaction energy; kJ/mol)
C=C(CC)SC.ClC1COCS1>>CC[C@@](C)(SC)[C@]1(Cl)COCS1  -81
BrC1=CCCO1.O/C=C(\O)CCl>>O=C(CCl)[C@@H](O)[C@]1(Br)CCCO1  -148
C=C(Cl)OCO.CP1NCC1O>>CP1NC[C@@H]1OC[C@H](Cl)OCO  -79
C=C1COC1Cl.F[C@@]1(Br)S[C@@H]1S>>C[C@]1(S[C@H]2S[C@@]2(F)Br)CO[C@H]1Cl  -114
C#CC(=C)CC.OC1(CBr)CO1>>CCC(C)=C=C[C@@H]1O[C@]1(O)CBr  -117
C=C(Cl)C(F)=S.COC1NS1>>COC1(C/C(Cl)=C(/F)S)NS1  -89
CC1=C(Br)CO1.CNc1ncoc1Br>>CNC1=NCOC1(Br)CC1=C(Br)CO1  -93
C=C1CSN1C.C=C1NC1=O>>CN1SCC1CCC1=NC1=O  -135
CC/N=C\Cl.NC#CC#CO>>CCNC(Cl)C(=C=O)C#CN  -197
C/C=C\SP.NN1COC1S>>CC[C@@H](SP)S[C@H]1OCN1N  -89
CC(C)N=O.Cc1ccc(F)o1>>CC(C)=NO[C@@H]1C=C(F)O[C@H]1C  -97
C/C=C\C#CS.OCNC1C=C1>>C/C=C\C(=C=S)[C@@H]1C[C@H]1NCO  -256
C#COOC=O.CNC(C)CS>>C#COO[C@@H](O)N(C)[C@H](C)CS  -30
CC(Br)CON.O=C1[C@@H]2[C@@H](S)[C@H]12>>C[C@@H](Br)CON[C@]1(O)[C@@H]2[C@@H](S)[C@@H]21  -46
C/C=C\SP.NN1COC1S>>CC[C@@H](SP)S[C@@H]1OCN1N  -89